Computed activation energies (electronic energies, gas phase; relative to separate molecules; closed-shell steps only; machine-learned potential)

Reactant: C/C=C1/C[C@@H]2OC(=O)[C@H]1S2
Product: C/C=C1\[CH-][S+]=CC1.O=C=O
Barrier: 39.2 ± 0.7 kcal/mol

Reactant: C/C=C1/C[C@@H]2OC(=O)[C@H]1S2
Product: C/C=C(/CC=O)C1SC1=O
Barrier: 49.9 ± 0.7 kcal/mol

Reactant: CC1=NCC=C(N)C1
Product: C=C1CC(N)=CCN1
Barrier: 66.1 ± 0.6 kcal/mol

Reactant: CC1=NCC=C(N)C1
Product: CC1=NCCC(=N)C1
Barrier: 68.0 ± 0.6 kcal/mol

Reactant: CC1=NCC=C(N)C1
Product: C=C1C[C@@H](N)[C@H]2CN12
Barrier: 88.4 ± 0.6 kcal/mol

Reactant: CC1=NCC=C(N)C1
Product: C[C@@H]1CC(=N)[C@@H]2CN12
Barrier: 95.4 ± 0.6 kcal/mol

Reactant: CC(C)(Cl)CCCS
Product: C=C(C)CCCS.Cl
Barrier: 50.4 ± 0.6 kcal/mol

Reactant: CC(C)(Cl)CCCS
Product: CC(C)=CCCS.Cl
Barrier: 51.5 ± 0.6 kcal/mol

Reactant: CC(C)(Cl)CCCS
Product: CC(CCl)CCCS
Barrier: 69.8 ± 0.6 kcal/mol

Reactant: CC(C)(Cl)CCCS
Product: CC(C)(CCl)CCS
Barrier: 73.0 ± 0.6 kcal/mol

Reactant: CC(C)(Cl)CCCS
Product: C=CCC(C)(C)Cl.S
Barrier: 73.0 ± 0.6 kcal/mol

Reactant: CC[C@@](O)(F)[C@@H](C)N
Product: CCC(=O)C(C)N.F
Barrier: 46.9 ± 0.6 kcal/mol

Reactant: CC[C@@](O)(F)[C@@H](C)N
Product: CCC(=O)F.CCN
Barrier: 93.4 ± 0.6 kcal/mol

Reactant: CC(=O)C(F)Cl.CN1C=C1SN
Product: C/C(O[C@@H]1[C@@H](SN)N1C)=C(/F)Cl
Barrier: 24.6 ± 0.9 kcal/mol

Reactant: CCC1(Br)CC1(C)C
Product: C=C(CC)C(C)(C)Br
Barrier: 43.6 ± 0.6 kcal/mol

Reactant: CCC1(Br)CC1(C)C
Product: Br.C/C=C1/CC1(C)C
Barrier: 57.6 ± 0.6 kcal/mol

Reactant: CCC1(Br)CC1(C)C
Product: Br.CCC1=CC1(C)C
Barrier: 64.0 ± 0.6 kcal/mol

Reactant: CCC1(Br)CC1(C)C
Product: C/C=C(\Br)CC(C)C
Barrier: 70.7 ± 2.1 kcal/mol

Reactant: C1N[C-]2[S+]3OC123.C=CN(C)C
Product: C[C@@H](N(C)C)[C@]12CN=C1SO2
Barrier: 24.9 ± 0.8 kcal/mol

Reactant: C1N[C-]2[S+]3OC123.C=CN(C)C
Product: C[C@@H](N(C)C)[C@@]12CN=C1SO2
Barrier: 28.2 ± 0.8 kcal/mol

Reactant: C/N=C(/CS)COC
Product: C=C(CS)NC.C=O
Barrier: 57.8 ± 0.6 kcal/mol

Reactant: C/N=C(/CS)COC
Product: C=NC(=C)CS.CO
Barrier: 71.9 ± 0.6 kcal/mol

Reactant: C=N[C@@H]1[C@@H]2C(F)(F)[C@]12C
Product: C#N.CC1=CCC1(F)F
Barrier: 46.0 ± 0.7 kcal/mol

Reactant: C=N[C@@H]1[C@@H]2C(F)(F)[C@]12C
Product: C[C@@]12C=NC[C@@H]1C2(F)F
Barrier: 50.2 ± 0.7 kcal/mol

Reactant: C=N[C@@H]1[C@@H]2C(F)(F)[C@]12C
Product: C=N/C=C/C(C)=C(F)F
Barrier: 53.1 ± 0.7 kcal/mol

Reactant: C=N[C@@H]1[C@@H]2C(F)(F)[C@]12C
Product: C=N[C@@H]1C(=C(F)F)[C@@H]1C
Barrier: 74.5 ± 0.6 kcal/mol

Reactant: C=CC1(CO)CNC1
Product: C=O.CC=C1CNC1
Barrier: 47.9 ± 0.6 kcal/mol

Reactant: C=CC1(CO)CNC1
Product: CC1OCC12CNC2
Barrier: 71.3 ± 0.6 kcal/mol

Reactant: C=CC1(CO)CNC1
Product: C1CC2(CNC2)CO1
Barrier: 77.5 ± 0.6 kcal/mol

Reactant: C=CC1(CO)CNC1
Product: C=CC1CNC1.C=O
Barrier: 94.7 ± 0.6 kcal/mol

Reactant: C=CC1(CO)CNC1
Product: CC1N2CC1(CO)C2
Barrier: 100.4 ± 0.7 kcal/mol

Reactant: C#CC#CS/C(F)=N\NC
Product: C#CC1=[C-]SC(F)=N[NH+]1C
Barrier: 19.0 ± 0.7 kcal/mol

Reactant: C#CC#CS/C(F)=N\NC
Product: C#C/C=[C-]/[S+]=C(F)\N=N\C
Barrier: 41.7 ± 0.7 kcal/mol

Reactant: C#CC#CS/C(F)=N\NC
Product: CN/N=C(/F)C=C=C=C=S
Barrier: 64.5 ± 0.7 kcal/mol

Reactant: C#CC#CS/C(F)=N\NC
Product: C#CC#CSC(=N)F.C=N
Barrier: 70.4 ± 0.7 kcal/mol

Reactant: CC(C)C(O)/C(Cl)=C(/N)F
Product: C=CC.NC(F)/C(Cl)=C\O
Barrier: 65.5 ± 0.7 kcal/mol

Reactant: CC(C)C(O)/C(Cl)=C(/N)F
Product: CC(C)C=O.N/C(F)=C\Cl
Barrier: 69.5 ± 0.7 kcal/mol